Computed reactions, easiest found (electronic energies, gas phase; ±0.4 kcal/mol)

reaction, reaction energy, barrier (kcal/mol)
FC1C2=C1N2 >> FC12C=C1N2  -39.5  40.5